Computed reactant, transition state and product (gas phase, no zero-point energy; ±0.6 kcal/mol)

CCC1CC(C)=C1Cl → C=C(C)/C(Cl)=C/CC (ring opening)

Start (Å)
C -2.80 -0.25 0.08
C -1.61 0.67 -0.16
C -0.39 -0.07 -0.68
C 0.92 0.78 -0.82
C 1.55 -0.15 0.20
C 2.91 -0.22 0.79
C 0.43 -0.87 0.30
Cl 0.05 -2.26 1.24
H -2.56 -1.01 0.82
H -3.66 0.32 0.44
H -3.09 -0.75 -0.84
H -1.88 1.44 -0.89
H -1.33 1.19 0.76
H -0.63 -0.62 -1.59
H 0.81 1.81 -0.49
H 1.37 0.76 -1.81
H 2.97 -1.03 1.51
H 3.15 0.72 1.31
H 3.67 -0.37 0.02

Saddle point (Å), 36 kcal/mol above the start
C -2.99 -0.53 -0.34
C -1.91 0.43 0.16
C -0.53 -0.01 -0.24
C 1.28 1.08 -0.75
C 1.69 0.10 0.20
C 3.08 -0.37 0.46
C 0.49 -0.36 0.68
Cl 0.20 -1.14 2.20
H -2.85 -1.52 0.08
H -3.98 -0.18 -0.06
H -2.96 -0.61 -1.42
H -2.09 1.42 -0.25
H -1.96 0.52 1.25
H -0.43 -0.41 -1.24
H 0.72 1.94 -0.41
H 1.80 1.21 -1.70
H 3.08 -1.33 0.98
H 3.63 0.35 1.07
H 3.62 -0.48 -0.48

Product (Å), -4 kcal/mol from the start
C -2.94 -0.87 -0.03
C -2.12 0.29 0.51
C -0.76 0.34 -0.11
C 1.94 1.27 -1.12
C 1.73 0.35 -0.17
C 2.78 -0.64 0.23
C 0.42 0.29 0.51
Cl 0.51 0.12 2.24
H -2.47 -1.83 0.20
H -3.94 -0.88 0.40
H -3.04 -0.81 -1.12
H -2.64 1.23 0.29
H -2.03 0.22 1.59
H -0.72 0.40 -1.19
H 1.19 2.01 -1.37
H 2.87 1.30 -1.67
H 2.39 -1.66 0.17
H 3.09 -0.48 1.26
H 3.65 -0.56 -0.42

Bond lengths, start to saddle to product (Å; atoms in order): C3–C4 1.57, 2.17, 3.03